Isomers by computed energy, kcal/mol (gas phase, no zero-point energy; best shapes found; machine-learned potential)

| isomer | energy |
|---|---|
| N/C(O)=C1C=CC/1=N\[SiH3] | 0 |
| [NH3+]/C([O-])=C1C=CC/1=N\[SiH3] | 12 ± 1 |
| N=C(O)C1=C(N[SiH3])C=C1 | 17 ± 1 |

---

| isomer | energy |
|---|---|
| CN[C@]1(C)O[C@@]1(Cl)CO | 0 |
| CC1OC([O-])(Cl)C[NH+]1C | 2 ± 1 |
| CN[C@H](C)O[C@@]1(Cl)CO1 | 10 ± 1 |

---

| isomer | energy |
|---|---|
| CC[C@H]1N[C@@H](C)[C@@H](Cl)SN1C | 0 |
| C/C=C/N(C)S[C@H](Cl)[C@H](C)N | 17 ± 1 |
| C/C=C/N[C@@H](C)[C@@H](Cl)SNC | 17 ± 1 |
| CC[C]N[C@@H](C)[C@@H](Cl)SNC | 49 ± 1 |

---

| isomer | energy |
|---|---|
| Oc1nc(Cl)po1 | 0 |
| O=c1nc(Cl)[pH]o1 | 5 ± 1 |
| O=C=NC(Cl)P=O | 8 ± 1 |
| O=C=N/C(Cl)=P\O | 10 ± 1 |

---

| isomer | energy |
|---|---|
| CCC(=N)C(C)=N | 0 |
| C=C(N)C(=N)CC | 2 ± 1 |
| CCC1(N)N=C1C | 24 ± 1 |
| C/C=C(\[NH-])C(C)=[NH2+] | 32 ± 2 |

---

| isomer | energy |
|---|---|
| CN1CCNC12CCPC2 | 0 |
| CN1CCN[C@H]2PCC[C@@H]21 | 1 ± 1 |
| CN(CCN)C1=CPCC1 | 8 ± 1 |
| CN(CCN)C1C=PCC1 | 14 ± 1 |
| CN(CCN)C12CCP1C2 | 25 ± 1 |
| C=C(/C=P\C)N(C)CCN | 26 ± 1 |